Lowest calculated barriers found (gas phase, electronic energies; reactants and products apart; from a machine-learned potential, ±0.6 kcal/mol)

reaction, barrier, reaction energy (kcal/mol)
C#CCC(N)Br.O=c1oooc1=O >> C#CC[C@@H](Br)N[C@]1(O)OOOC1=O  28.7  -9.2
C#CCC(N)Br.O=c1oooc1=O >> NC(Br)CC1=COOOC(=O)C1=O  45.0  -34.5
CC(O)(NO)OCF >> CC(=O)NO.OCF  37.0  4.5
CC(O)(NO)OCF >> CC(=O)OCF.NO  40.9  3.7
CC(O)(NO)OCF >> C/C(=N\O)OCF.O  57.4  8.6
CC(O)(NO)OCF >> C/C(=N/O)OCF.O  61.8  11.9